Calculated start, saddle point and product (gas phase, no zero-point energy; ±3 kJ/mol)

C=C/C(=C/SC)C1CC1 → C=C/C=C(/C=C)CSC

Reactant (Å):
C 0.8 -2.1 -1.0
C 0.9 -2.2 0.5
C 1.3 -0.9 -0.2
C 0.7 0.4 -0.1
C -0.6 0.6 -0.0
C 1.6 1.5 -0.0
C 1.4 2.7 -0.5
S -2.0 -0.5 -0.2
C -3.2 0.4 0.8
H 1.5 -2.7 -1.6
H -0.2 -2.0 -1.5
H 1.6 -2.8 0.9
H -0.1 -2.1 1.0
H 2.4 -0.9 -0.3
H -0.9 1.7 0.2
H 2.5 1.3 0.5
H 2.1 3.5 -0.4
H 0.5 2.9 -1.1
H -4.1 -0.2 0.7
H -2.9 0.4 1.9
H -3.3 1.4 0.5

Transition state (Å), 208 kJ/mol above it:
C 0.4 -2.7 -0.4
C 0.9 -1.8 0.5
C 1.7 -0.6 -0.0
C 1.1 0.6 -0.1
C -0.3 0.5 0.4
C 1.7 1.8 -0.5
C 1.0 3.0 -0.6
S -1.5 -0.1 -0.7
C -3.0 0.0 0.3
H 0.1 -3.7 -0.1
H 0.2 -2.4 -1.4
H 1.5 -2.3 1.4
H 0.1 -1.1 1.1
H 2.7 -0.8 -0.4
H -0.7 1.2 1.1
H 2.7 1.8 -0.8
H 1.5 3.9 -0.9
H -0.0 3.0 -0.4
H -3.8 -0.4 -0.3
H -2.9 -0.5 1.2
H -3.2 1.1 0.5

Product (Å), at -43 kJ/mol:
C 0.4 -2.7 0.4
C 1.5 -2.0 0.6
C 1.9 -0.7 0.1
C 1.0 0.4 -0.0
C -0.4 0.4 0.4
C 1.6 1.6 -0.5
C 0.9 2.7 -0.8
S -1.5 0.2 -1.0
C -3.1 0.2 -0.1
H 0.2 -3.7 0.8
H -0.4 -2.3 -0.2
H 2.3 -2.6 1.1
H -0.6 -0.4 1.1
H 2.9 -0.6 -0.2
H -0.6 1.3 0.9
H 2.7 1.6 -0.7
H 1.5 3.6 -1.2
H -0.1 2.8 -0.7
H -3.9 0.1 -0.9
H -3.1 -0.6 0.6
H -3.2 1.1 0.4

Changing bonds at start, saddle and product (Å; atoms numbered as listed): C1–C3 1.51, 2.48, 2.50; C2–H13 1.08, 1.17, 2.69; C5–H13 3.00, 1.82, 1.09


CC(=O)/C=C(\Cl)C1CC1 → CC(O)=C=C(Cl)C1CC1 ([1,3] hydrogen shift)

Reactant (Å):
C -1.4 2.2 0.2
C -2.3 1.0 0.4
C -1.2 0.9 -0.7
C -0.0 0.1 -0.5
C 0.1 -1.0 0.3
Cl 1.3 0.7 -1.5
C 1.2 -1.9 0.6
C 2.6 -1.7 -0.0
O 1.0 -2.8 1.3
H -1.7 3.1 -0.2
H -0.6 2.3 1.0
H -3.3 1.1 0.1
H -2.1 0.4 1.3
H -1.5 1.1 -1.7
H -0.8 -1.3 0.8
H 3.2 -2.5 0.4
H 3.0 -0.7 0.2
H 2.5 -1.8 -1.1

Transition state (Å), 264 kJ/mol above it:
C -1.6 1.9 0.5
C -2.4 0.9 -0.2
C -1.0 1.3 -0.7
C 0.1 0.4 -0.6
C 0.2 -0.6 0.4
Cl 1.4 0.7 -1.8
C 1.3 -1.5 0.7
C 2.4 -2.0 -0.1
O 1.1 -1.9 1.9
H -1.9 2.9 0.5
H -1.2 1.6 1.5
H -3.2 1.2 -0.8
H -2.4 -0.1 0.2
H -1.0 2.0 -1.6
H 0.1 -1.2 1.8
H 3.3 -2.1 0.5
H 2.6 -1.5 -1.0
H 2.1 -3.1 -0.4

Product (Å), at 98 kJ/mol:
C -1.5 2.1 0.5
C -2.0 0.9 -0.2
C -0.7 1.5 -0.7
C 0.6 0.9 -0.4
C 0.8 -0.3 0.1
Cl 1.9 2.0 -0.7
C 1.1 -1.5 0.5
C 1.4 -2.7 -0.4
O 1.2 -1.9 1.8
H -2.0 3.0 0.3
H -1.1 2.1 1.4
H -2.8 0.9 -0.8
H -1.8 -0.1 0.4
H -0.8 2.0 -1.6
H 1.0 -1.1 2.3
H 2.4 -3.0 -0.2
H 1.3 -2.4 -1.4
H 0.7 -3.5 -0.2

Changing bonds at start, saddle and product (Å; atoms numbered as listed): C5–H15 1.08, 1.53, 2.41; O9–H15 2.44, 1.21, 0.96